Addition, calculated (gas phase, electronic energies; relative to separate molecules; closed-shell steps only; machine-learned potential)

(barrier, reaction energy; kJ/mol)
- C/C(Br)=C\N.C1=C2POCC12 → C[C@](Br)(C=N)[C@@]12C[C@@H]1COP2: 24 ± 3, -270 ± 3
- CN/C=C(/C)N.O=C1OCSO1 → CN/C=C(/C)NC1(O)OCSO1: 136 ± 4, -14 ± 4
- C/N=C(\F)CS.CC(=O)P(O)O → C=N[C@](F)(CS)O[C@@H](C)P(O)O: 156 ± 4, -14 ± 4
- O=C=C1NC1Br.S=C(Br)C1=CC1 → [O+]#C[C@]1([C@@H]2C/C2=C(/[S-])Br)N[C@H]1Br: 38 ± 4, -69 ± 9
- C[C@H]1C[Si@H]1N.N=C/C(Br)=C/S → C[C@H]1C[Si@]1(N)N/C=C(\Br)CS: 170 ± 3, -190 ± 3
- Cc1cc(=S)n(Br)s1.SC1CC=CO1 → C[C@H]1SN(Br)C(=S)[C@@H]1S[C@H]1CC=CO1: 231 ± 9, -47 ± 4
- C/C=C/N.C=CC(C)OP → C=C[C@H](C)OP[C@@H](N)CC: 172 ± 3, -98 ± 3
- C1=CN=CCC1.S=C1NCSN1 → C1=NC(SC2=NSCN2)CCC1: 98 ± 4, -77 ± 4
- C/N=C(\F)CS.CC(=O)P(O)O → C/N=C(\F)CSC(C)(O)P(O)O: 165 ± 4, -45 ± 4
- CNC(O)SC.O/C=C\CS → CN[C@H](O[C@@H](O)CCS)SC: 208 ± 3, -85 ± 3
- CP(CP)CCl.N=C[SiH2]CBr → CP(CCl)CPC(N)[SiH2]CBr: 142 ± 3, -102 ± 3
- CCN1NN1OC#N.CN(C)NC#N → CCN1NN1OC(=N)N=C=NN(C)C: 111 ± 4, -72 ± 4
- Cl/C=C\C1CC1.FC1=CC=[PH]=N1 → F[C@]1([C@@H](Cl)CC2CC2)C=CP=N1: 94 ± 4, -56 ± 4
- CC1=NCC1O.O=C(F)N1OO1 → CC1=NC[C@H]1O[C@@](O)(F)N1OO1: 129 ± 4, -71 ± 4
- N=CC#CN=S.NCC=O → N=CC=C=NSC(=O)CN: 109 ± 9, -254 ± 9